Isomers by computed energy, kcal/mol (electronic energies, gas phase; best shapes found; from a machine-learned potential, ±0.7 kcal/mol)

| isomer | energy |
|---|---|
| C=C(F)C#CC(=C)CC | 0 |
| C=C=C=C=C(CC)CF | 20 |
| CCC1=C=C=C(F)CC1 | 31 |